Isomers, calculated energies in kcal/mol (gas phase, no zero-point energy; best shapes found)

O=C1OC(=S)CSC1O < CC(=S)OC(=O)C(O)=S < C=C1OC(=O)C(O)SS1 < CC(=O)SSC(O)=C=O < C=C1OC(O)(C=O)SS1 < C=C(OC(=O)C=O)SS
0.0, 1.4 ± 0.6, 2.9 ± 0.6, 8.8 ± 0.6, 12.7 ± 0.6, 14.0 ± 0.7

C=CC(F)=C=O < FC1=CCO[C]1 < FC1=C[C@H]2O[C@@H]12
0.0, 25.6 ± 0.4, 35.5 ± 0.4

C[C@H]1O[C@@H](O)N[C@@H]1CN < CCO/C=N\C(O)CN < CCOC(O)/N=C/CN < CCOC(O)/N=[C-]/C[NH3+]
0.0, 14.7 ± 0.6, 16.7 ± 0.6, 85.4 ± 0.6

CC#C[C@H]1[C@H](C)N1S < CC=C=CC(C)N=S < C=C=C=CC(C)NS < CC1=C=CC(C)N1S < CC#C[CH-]/[N+](S)=C\C
0.0, 0.1 ± 2.1, 0.3 ± 0.6, 7.2 ± 0.6, 19.1 ± 0.6

C[C@@H](C(N)=O)[C@H](C)O < C[C@@H](C(=N)O)[C@H](C)O < C[C@@H]1O[C@](N)(O)[C@@H]1C < C/C(=C(/N)O)C(C)O
0.0, 13.5 ± 0.6, 25.2 ± 0.6, 26.3 ± 0.6

NC(=O)c1ccc(OC(F)(F)F)s1 < N=C(O)c1ccc(OC(F)(F)F)s1 < NC(=O)C=C=CC(=S)OC(F)(F)F < O=C1N[C@]12C=C[C@H](OC(F)(F)F)S2 < N=C([O-])C1=[S+]C(OC(F)(F)F)=CC1
0.0, 11.8 ± 0.9, 36.9 ± 0.9, 50.3 ± 0.9, 63.4 ± 0.9